Reactions found by calculation (gas phase, electronic energies; relative to the pair in contact; products in contact; closed-shell steps only; machine-learned potential)

reactant: [Cl-:3].c1cc([CH2:1][SH:2])ccn1
product: [SH-:2].c1cc([CH2:1][Cl:3])ccn1
bonds: broken C1-S2; formed C1-Cl3
reaction energy: 22 ± 1 kcal/mol
barrier: 64 ± 2 kcal/mol

reactant: C1CC1[CH2:1][SH:2].[Cl-:3]
product: C1CC1[CH2:1][Cl:3].[SH-:2]
bonds: broken C1-S2; formed C1-Cl3
reaction energy: 20 ± 1 kcal/mol
barrier: 34 ± 1 kcal/mol

reactant: C1[CH:3]([CH2:1][SH:2])[CH2:4]1.[Cl-:5]
product: C([CH:3]=[CH2:1])[CH2:4][Cl:5].[SH-:2]
bonds: broken C1-S2, C3-C4; formed C4-Cl5
reaction energy: 17 ± 1 kcal/mol
barrier: 46 ± 1 kcal/mol

reactant: C(C1[CH2:2][CH2:3]1)[SH:1].[Cl-:4]
product: C(C([CH2:2][Cl:4])[CH3:3])[S-:1]
bonds: broken S1-H5, C2-C3; formed C2-Cl4, C3-H5
reaction energy: 1 ± 1 kcal/mol
barrier: 49 ± 1 kcal/mol

reactant: O=[S:1](=O)(CS)[CH3:2].[Cl-:3]
product: O=[S:1]([O-])CS.[CH3:2][Cl:3]
bonds: broken S1-C2; formed C2-Cl3
reaction energy: 20 ± 1 kcal/mol
barrier: 38 ± 1 kcal/mol

reactant: C[S:2](=O)(=O)[CH2:1]S.[Cl-:3]
product: C[S:2](=O)[O-].S[CH2:1][Cl:3]
bonds: broken C1-S2; formed C1-Cl3
reaction energy: 23 ± 1 kcal/mol
barrier: 41 ± 1 kcal/mol

reactant: CS(=O)(=O)[CH2:1][SH:2].[Cl-:3]
product: CS(=O)(=O)[CH2:1][Cl:3].[SH-:2]
bonds: broken C1-S2; formed C1-Cl3
reaction energy: 24 ± 1 kcal/mol
barrier: 45 ± 1 kcal/mol

reactant: O=C(O)C[CH2:1][SH:2].[Cl-:3]
product: O=C(O)C[CH2:1][Cl:3].[SH-:2]
bonds: broken C1-S2; formed C1-Cl3
reaction energy: 22 ± 1 kcal/mol
barrier: 35 ± 1 kcal/mol

reactant: O=[C:3](O)[CH2:2]C[SH:1].[Cl-:4]
product: C([S-:1])[CH2:2][Cl:4].O=[CH:3]O
bonds: broken S1-H5, C2-C3; formed C2-Cl4, C3-H5
reaction energy: 35 ± 1 kcal/mol
barrier: 69 ± 1 kcal/mol

reactant: O=[C:2](O)[CH2:1]CS.[Cl-:3]
product: O=[C-:2]O.SC[CH2:1][Cl:3]
bonds: broken C1-C2; formed C1-Cl3
reaction energy: 61 ± 1 kcal/mol
barrier: 69 ± 1 kcal/mol

reactant: C(C1[CH2:2][O:3]1)[SH:1].[Cl-:4]
product: C(C([CH2:2][Cl:4])[OH:3])[S-:1]
bonds: broken S1-H5, C2-O3; formed C2-Cl4, O3-H5
reaction energy: -10 ± 1 kcal/mol
barrier: 15 ± 1 kcal/mol

reactant: C([SH:1])[CH:2]1C[O:3]1.[Cl-:4]
product: C([S-:1])[CH:2](C[OH:3])[Cl:4]
bonds: broken S1-H5, C2-O3; formed C2-Cl4, O3-H5
reaction energy: -13 ± 1 kcal/mol
barrier: 20 ± 1 kcal/mol

reactant: SC[CH:1]1C[O:2]1.[Cl-:3]
product: SC[CH:1](C[O-:2])[Cl:3]
bonds: broken C1-O2; formed C1-Cl3
reaction energy: 15 ± 1 kcal/mol
barrier: 21 ± 1 kcal/mol

reactant: C1OC1[CH2:1][SH:2].[Cl-:3]
product: C1OC1[CH2:1][Cl:3].[SH-:2]
bonds: broken C1-S2; formed C1-Cl3
reaction energy: 26 ± 1 kcal/mol
barrier: 35 ± 1 kcal/mol

reactant: S[CH2:1][CH:2]1C[O:3]1.[Cl-:4]
product: S/[CH:1]=[CH:2]/C[O-:3].[ClH:4]
bonds: broken C1-H5, C2-O3; formed H5-Cl4
reaction energy: 38 ± 1 kcal/mol
barrier: 39 ± 1 kcal/mol

reactant: FC(F)(F)[O:3][CH2:1][SH:2].[Cl-]
product: FC(F)(F)[OH:3].[CH2:1]=[S:2].[Cl-]
bonds: broken C1-O3, S2-H4; formed O3-H4
reaction energy: -3 ± 1 kcal/mol
barrier: 18 ± 1 kcal/mol

reactant: FC(F)(F)[O:2][CH2:1]S.[Cl-:3]
product: FC(F)(F)[O-:2].S[CH2:1][Cl:3]
bonds: broken C1-O2; formed C1-Cl3
reaction energy: 0 ± 1 kcal/mol
barrier: 25 ± 1 kcal/mol

reactant: FC(F)(F)O[CH2:1][SH:2].[Cl-:3]
product: FC(F)(F)O[CH2:1][Cl:3].[SH-:2]
bonds: broken C1-S2; formed C1-Cl3
reaction energy: 28 ± 1 kcal/mol
barrier: 41 ± 1 kcal/mol

reactant: FCC[SH:1].N#[C-:2]
product: FCC[S-:1].N#[CH:2]
bonds: broken S1-H3; formed H3-C2
reaction energy: -3 ± 1 kcal/mol
barrier: 2 ± 1 kcal/mol

reactant: C([SH:1])[CH2:2][F:3].N#[C-:4]
product: N#[C:4][CH2:2]C[S-:1].[FH:3]
bonds: broken S1-H5, C2-F3; formed C2-C4, F3-H5
reaction energy: -33 ± 1 kcal/mol
barrier: 27 ± 1 kcal/mol

reactant: N#[C-:3].SC[CH2:1][F:2]
product: N#[C:3][CH2:1]CS.[F-:2]
bonds: broken C1-F2; formed C1-C3
reaction energy: -11 ± 1 kcal/mol
barrier: 28 ± 1 kcal/mol

reactant: F[CH2:3][CH2:1][SH:2].N#[C-:4]
product: F[CH:3]=[CH2:1].N#[CH:4].[SH-:2]
bonds: broken C1-S2, C3-H5; formed H5-C4
reaction energy: 8 ± 1 kcal/mol
barrier: 49 ± 1 kcal/mol

reactant: FC[CH2:1][SH:2].N#[C-:3]
product: N#[C:3][CH2:1]CF.[SH-:2]
bonds: broken C1-S2; formed C1-C3
reaction energy: -8 ± 1 kcal/mol
barrier: 70 ± 1 kcal/mol

reactant: N#CCC[SH:1].N#[C-:2]
product: N#CCC[S-:1].N#[CH:2]
bonds: broken S1-H3; formed H3-C2
reaction energy: -4 ± 1 kcal/mol
barrier: 2 ± 1 kcal/mol

reactant: N#CC[CH2:1][SH:2].N#[C-:3]
product: N#CC[CH2:1][C:3]#N.[SH-:2]
bonds: broken C1-S2; formed C1-C3
reaction energy: -10 ± 1 kcal/mol
barrier: 35 ± 1 kcal/mol

reactant: N#[C-:4].N#[C:3][CH2:2][CH2:1]S
product: N#[C-:3].N#[CH:4].S[CH:1]=[CH2:2]
bonds: broken C1-H5, C2-C3; formed H5-C4
reaction energy: 20 ± 1 kcal/mol
barrier: 47 ± 1 kcal/mol

reactant: CC(=O)CC[SH:1].N#[C-:2]
product: CC(=O)CC[S-:1].N#[CH:2]
bonds: broken S1-H3; formed H3-C2
reaction energy: -2 ± 1 kcal/mol
barrier: 2 ± 1 kcal/mol

reactant: CC(=O)[CH2:1]CS.N#[C-:2]
product: C/C([O-])=[CH:1]/CS.N#[CH:2]
bonds: broken C1-H3; formed H3-C2
reaction energy: 8 ± 1 kcal/mol
barrier: 20 ± 1 kcal/mol

reactant: N#[C-:2].O=C(CCS)[CH3:1]
product: N#[CH:2].[O-]C(CCS)=[CH2:1]
bonds: broken C1-H3; formed H3-C2
reaction energy: 9 ± 1 kcal/mol
barrier: 23 ± 1 kcal/mol

reactant: CC(=O)C[CH2:1][SH:2].N#[C-:3]
product: CC(=O)C[CH2:1][C:3]#N.[SH-:2]
bonds: broken C1-S2; formed C1-C3
reaction energy: -10 ± 1 kcal/mol
barrier: 76 ± 1 kcal/mol

reactant: CN(C)C[SH:1].N#[C-:2]
product: CN(C)C[S-:1].N#[CH:2]
bonds: broken S1-H3; formed H3-C2
reaction energy: -5 ± 1 kcal/mol
barrier: 1 ± 1 kcal/mol

reactant: CN(C)[CH2:1][SH:2].N#[C-:3]
product: CN(C)[CH2:1][C:3]#N.[SH-:2]
bonds: broken C1-S2; formed C1-C3
reaction energy: -11 ± 1 kcal/mol
barrier: 21 ± 1 kcal/mol

reactant: N#[C-:5].S[CH2:1][N:2]([CH3:3])[CH3:4]
product: N#[CH:5].S/[CH:1]=[N:2]\[CH2-:4].[CH4:3]
bonds: broken C1-H6, N2-C3, C4-H7; formed C3-H6, H7-C5
reaction energy: 24 ± 1 kcal/mol
barrier: 81 ± 1 kcal/mol

reactant: ClCC[SH:1].N#[C-:2]
product: ClCC[S-:1].N#[CH:2]
bonds: broken S1-H3; formed H3-C2
reaction energy: -4 ± 1 kcal/mol
barrier: 2 ± 1 kcal/mol

reactant: N#[C-:3].SC[CH2:1][Cl:2]
product: N#[C:3][CH2:1]CS.[Cl-:2]
bonds: broken C1-Cl2; formed C1-C3
reaction energy: -37 ± 1 kcal/mol
barrier: 17 ± 1 kcal/mol

reactant: SC[CH2:1][Cl:2].[C-]#[N:3]
product: [C-]#[N+:3][CH2:1]CS.[Cl-:2]
bonds: broken C1-Cl2; formed C1-N3
reaction energy: -14 ± 1 kcal/mol
barrier: 20 ± 1 kcal/mol

reactant: N#[C-:4].S[CH2:1][CH2:2][Cl:3]
product: N#[CH:4].S[CH:1]=[CH2:2].[Cl-:3]
bonds: broken C1-H5, C2-Cl3; formed H5-C4
reaction energy: -18 ± 1 kcal/mol
barrier: 22 ± 1 kcal/mol

reactant: ClC[CH2:1][SH:2].N#[C-:3]
product: N#[C:3][CH2:1]CCl.[SH-:2]
bonds: broken C1-S2; formed C1-C3
reaction energy: -12 ± 1 kcal/mol
barrier: 35 ± 1 kcal/mol

reactant: N#[C-:2].c1csc(C[SH:1])c1
product: N#[CH:2].c1csc(C[S-:1])c1
bonds: broken S1-H3; formed H3-C2
reaction energy: -6 ± 1 kcal/mol
barrier: 1 ± 1 kcal/mol

reactant: N#[C-:2].SCc1cc[cH:1]s1
product: N#[C:2][CH:1]1[CH-]C=C(CS)S1
bonds: formed C1-C2
reaction energy: 25 ± 1 kcal/mol
barrier: 37 ± 1 kcal/mol

reactant: N#[C-:2].SC[c:1]1cccs1
product: N#[C:2][C:1]1(CS)C=C[CH-]S1
bonds: formed C1-C2
reaction energy: 27 ± 1 kcal/mol
barrier: 37 ± 1 kcal/mol

reactant: N#[C-:4].c1c[cH:3]c([CH2:1][SH:2])s1
product: N#[C:4][CH:3]1C=CSC1=[CH2:1].[SH-:2]
bonds: broken C1-S2; formed C3-C4
reaction energy: 18 ± 1 kcal/mol
barrier: 39 ± 1 kcal/mol

reactant: N#[C-:2].SCc1scc[cH:1]1
product: N#[C:2][CH:1]1C=CS[C-]1CS
bonds: formed C1-C2
reaction energy: 36 ± 1 kcal/mol
barrier: 39 ± 1 kcal/mol

reactant: N#[C-:3].c1csc([CH2:1][SH:2])c1
product: N#[C:3][CH2:1]c1cccs1.[SH-:2]
bonds: broken C1-S2; formed C1-C3
reaction energy: -9 ± 1 kcal/mol
barrier: 67 ± 2 kcal/mol